Ring opening: 10 computed examples (electronic energies, gas phase; closed-shell steps only; machine-learned potential)

(barrier, reaction energy; eV)
CCC(S)C1=CCO1 → C=CC(=O)C(S)CC: 1.18 ± 0.02, -1.18 ± 0.02
COC1=CC(=S)C1(C)C → COC(C=C=S)=C(C)C: 1.34 ± 0.03, 0.43 ± 0.03
S=C(Br)C1(Cl)NCS1 → S=C(Br)/C(Cl)=[NH+]\C[S-]: 1.34 ± 0.09, 1.09 ± 0.09
CC(N)C1=CN(C)O1 → C/N=C\C(=O)C(C)N: 1.01 ± 0.09, -2.25 ± 0.02
O[C@H]1CO[C@H](Br)S1 → OC([S-])C/[O+]=C\Br: 3.13 ± 0.09, 3.06 ± 0.09
O=C=C=C1CC(Cl)=C1F → C=C(Cl)C(F)=C=C=C=O: 1.40 ± 0.03, 0.28 ± 0.03
CC1=C(C=O)N=CC1 → C#[N+]/C(=C\[O-])C(=C)C: 2.59 ± 0.02, 1.99 ± 0.02
CC1=C(N)OO1 → CC(=O)C(N)=O: 0.47 ± 0.09, -4.52 ± 0.02
CC1C=C(C#N)C1(O)O → C/C=C/C(C#N)=C(O)O: 1.42 ± 0.03, -0.73 ± 0.03
CC1=CNC(C)N1 → C/C=[NH+]\[CH-]C(C)=N: 1.58 ± 0.02, 0.81 ± 0.02